Substituent effects on [R]CC(CO)CC#N (loss of water), calculated (gas phase, no zero-point energy; products apart; closed-shell steps only; lowest routes found)

R = propynyl: CC#CCC(CO)CC#N → C=C(CC#N)CC#CC.O

| R | barrier (eV) | reaction energy (eV) |
|---|---|---|
| propynyl | 3.14 ± 0.03 | 0.53 ± 0.03 |
| 2-furyl | 3.12 ± 0.04 | 0.54 ± 0.04 |
| 4-cyanophenyl | 3.16 ± 0.05 | 0.54 ± 0.05 |
| H | 3.21 ± 0.02 | 0.52 ± 0.02 |
| acetamido | 3.24 ± 0.03 | 0.51 ± 0.03 |